Computed activation energies (gas phase, electronic energies; closed-shell steps only; machine-learned potential)

Reactions of NC1C=CCCC1
1. C1=CCCC=C1.N; activation energy 237 ± 2 kJ/mol  (loss of ammonia)
2. [NH3+]C1[C-]=CCCC1; activation energy 305 ± 2 kJ/mol  ([1,3] hydrogen shift)
3. C=CCCCC=N; activation energy 324 ± 9 kJ/mol
4. C1CC[C@@H]2N[C@@H]2C1; activation energy 332 ± 2 kJ/mol
5. C=CCC/C=C/N; activation energy 360 ± 2 kJ/mol
6. C=CCC(N)C=C; activation energy 378 ± 2 kJ/mol
7. C=CCC/C=C\N; activation energy 379 ± 2 kJ/mol
8. CCC/C=C\C=N; activation energy 435 ± 2 kJ/mol

Reactions of CPCOC=S
1. C=PC.O=CS; activation energy 159 ± 2 kJ/mol
2. CPCSC=O; activation energy 191 ± 2 kJ/mol  ([1,3] shift of a group)
3. CP1COCS1; activation energy 219 ± 2 kJ/mol
4. C=PC.OC=S; activation energy 257 ± 2 kJ/mol

Reactions of CC(C)C(C)OCF
1. C=CC(C)C.OCF; activation energy 273 ± 2 kJ/mol
2. CC=C(C)C.OCF; activation energy 294 ± 2 kJ/mol
3. C=O.CC(C)C(C)F; activation energy 314 ± 2 kJ/mol  (loss of formaldehyde)
4. CCC(C)C.O=CF; activation energy 376 ± 9 kJ/mol

Reactions of CC1=NC(F)CO1
1. Cc1ncco1.F; activation energy 219 ± 2 kJ/mol  (loss of hydrogen fluoride)
2. CC1(F)N=CCO1; activation energy 232 ± 2 kJ/mol  ([1,3] shift of a group)
3. CC(=O)/N=C\CF; activation energy 260 ± 2 kJ/mol
4. CC(=O)/N=C(\C)F; activation energy 299 ± 2 kJ/mol
5. C=C1NC(F)CO1; activation energy 317 ± 2 kJ/mol  ([1,3] hydrogen shift)
6. CC1=NCC(F)O1; activation energy 354 ± 2 kJ/mol
7. C/C=N/C(F)C=O; activation energy 408 ± 2 kJ/mol

Reactions of C=CC(COC)(N=C)C(=C)F
1. C#N.C=C(F)/C(=C\C)COC; activation energy 170 ± 3 kJ/mol  (loss of hydrogen cyanide)
2. C#N.C=C(F)/C(=C/C)COC; activation energy 186 ± 3 kJ/mol  (loss of hydrogen cyanide)

Reactions of CC(N=C=O)SN
1. C/C=N/C(=O)SN; activation energy 163 ± 2 kJ/mol  ([1,3] shift of a group)
2. CC1N=C(O)NS1; activation energy 201 ± 2 kJ/mol
3. CC1NC(=O)NS1; activation energy 278 ± 2 kJ/mol
4. C/C(=N\C=O)SN; activation energy 301 ± 2 kJ/mol  ([1,3] hydrogen shift)

Reactions of C[C@]1([C@H](N)O)N=CN2O[C@H]21
1. C/C(=N/C=N\C=O)C(N)O; activation energy 124 ± 9 kJ/mol
2. C[C@]1(C=O)N=CN2O[C@H]21.N; activation energy 197 ± 3 kJ/mol  (loss of ammonia)
3. C[C@]12NC=N[C@H]1O2.NC=O; activation energy 207 ± 3 kJ/mol
4. C[C@]1(C=N)N=CN2O[C@H]21.O; activation energy 250 ± 3 kJ/mol  (loss of water)

Reactions of CC1=C(C)NC(C)CN1
1. C=CC.CC(=N)C(C)=N; activation energy 256 ± 3 kJ/mol  (retro-[4+2] cycloaddition)
2. C=CCN/C(C)=C(/C)N; activation energy 296 ± 3 kJ/mol

Reactions of CN/N=C(/C)F
1. C[C]/N=N/C.F; activation energy 214 ± 2 kJ/mol  (loss of hydrogen fluoride)
2. C=C=NNC.F; activation energy 248 ± 2 kJ/mol  (loss of hydrogen fluoride)
3. CC1=NNC1.F; activation energy 368 ± 2 kJ/mol  (loss of hydrogen fluoride)

Reactions of CC(C)N1CCCSO1
1. CC(C)N1CCCS1=O; activation energy 97 ± 9 kJ/mol  ([1,2] shift of a group)
2. C=CCSONC(C)C; activation energy 330 ± 3 kJ/mol

Reactions of CPO[C@](C)(O)[C@@](C)(N)O
1. CPOC(C)(O)C(C)=O.N; activation energy 150 ± 3 kJ/mol  (loss of ammonia)
2. CC(=O)C(C)(N)O.CPO; activation energy 178 ± 3 kJ/mol
3. CPOC(C)(O)C(C)=N.O; activation energy 241 ± 3 kJ/mol  (loss of water)

Reactions of CC(=N)OC(F)(Cl)Cl
1. CC#N.Cl.O=C(F)Cl; activation energy 105 ± 2 kJ/mol
2. CC(=O)NC(F)(Cl)Cl; activation energy 272 ± 3 kJ/mol  ([1,3] shift of a group)
3. C/C=N\OC(F)(Cl)Cl; activation energy 376 ± 3 kJ/mol
4. C.N#COC(F)(Cl)Cl; activation energy 453 ± 2 kJ/mol  (loss of methane)